Computed reactions, easiest found (gas phase, electronic energies; relative to the pair in contact; machine-learned potential, ±4 kJ/mol)

product, barrier, reaction energy (kJ/mol)

Reactions of CC(=O)/C=C\Oc1ccccc1.[CH2-]C#N
C/C([O-])=C/C(CC#N)Oc1ccccc1	11	-158  (addition)